Loss of ethanol: 8 computed examples (gas phase, no zero-point energy; products apart; closed-shell steps only; ±0.6 kcal/mol)

(barrier, reaction energy; kcal/mol)
CCC/C(SOCC)=C(\C)F → C=C(F)C(=S)CCC.CCO: 64, 7
CCOC(C)(O)CN → C/C(O)=C/N.CCO: 65, 20
CCOC(C)(O)CN → C=C(O)CN.CCO: 63, 24
CCOC(N)N(O)CC → CCN(O)C=N.CCO: 63, 12
CCOC(C)(O)CN → CC(=O)CN.CCO: 49, 14
CCCC(N)(N)C(C)O → CCCC(=N)N.CCO: 88, 13
CCC(C)(CCO)NC → CC/C(C)=N\C.CCO: 102, 17
CCO[C@@H](O)[C@@H](C)O → CC(O)C=O.CCO: 47, 17